Lowest calculated barriers found (gas phase, electronic energies; products apart; closed-shell steps only)

Start: C=CCCC(=O)ON
  NOC1CCC(=O)C1   Ea = 265 ± 2 kJ/mol; ΔE -7 ± 2 kJ/mol
  C=C.C=CC(=O)ON   Ea = 302 ± 2 kJ/mol; ΔE 111 ± 2 kJ/mol
  NOC1(O)CC=CC1   Ea = 305 ± 2 kJ/mol; ΔE 22 ± 2 kJ/mol
  CC1CC=C(ON)O1   Ea = 327 ± 2 kJ/mol; ΔE 63 ± 2 kJ/mol
  C=CC/C=C(\O)ON   Ea = 329 ± 2 kJ/mol; ΔE 106 ± 2 kJ/mol
  O=C1CCCCNO1   Ea = 400 ± 3 kJ/mol; ΔE -43 ± 2 kJ/mol


Start: CON(C)C1=NCC1Cl
  C=N/C(=C/Cl)N(C)OC   Ea = 140 ± 3 kJ/mol; ΔE 37 ± 3 kJ/mol
  C=NC1=NCC1Cl.CO   Ea = 265 ± 3 kJ/mol; ΔE -51 ± 3 kJ/mol
  CN=C=NCC(Cl)OC   Ea = 301 ± 9 kJ/mol; ΔE -172 ± 3 kJ/mol